Ring opening: 10 computed examples (electronic energies, gas phase; closed-shell steps only)

(reaction energy; kJ/mol)
CCC1=C(Br)C(N)O1>>CCC(=O)/C(Br)=C/N  -125 ± 2
C=C1SN2C(O)=NNNN12>>C=C([S-])[N+]1=NC(O)=NNN1  44 ± 10
CCC1=CCC1O>>C=C/C(=C/O)CC  -47 ± 1
O=NC1NCNO1>>O=N/C=[NH+]/CN[O-]  103 ± 9
CC1=C([C@H](C)Cl)C[C@H]1O>>C=C(/C(C)=C/O)C(C)Cl  -21 ± 3
C[C@H]1C=C(N)[C@@H]1C>>C/C=C(N)/C=C/C  -37 ± 2
CC1(OC(=O)C#N)C=CC1>>C=C/C=C(\C)OC(=O)C#N  -32 ± 3
O[C@H](F)[C@@H]1CC=C1OC#CF>>C=C/C(=C\C(O)F)OC#CF  -26 ± 3
CCC1(C)NN=C1C>>CC/C(C)=C(/C)N=N  -11 ± 2
C[C@]1(N)N[C@@H]1C[C@@H](Cl)CS>>C/C(N)=[NH+]/[CH-]CC(Cl)CS  83 ± 3